Easiest reactions found, calculated (gas phase, electronic energies; reactants and products apart; machine-learned potential, ±0.03 eV)

**CC[C@]1(C)C[C@H]1C#COCO**

| product | barrier (eV) | reaction energy (eV) |
|---|---|---|
| C=O.CC[C@]1(C)C[C@H]1C=C=O | 1.07 | -0.54 |
| C=C(CC)CC=C=COCO | 1.70 | -0.40 |

**C=C(C#CC)C(O)(F)P**

| product | barrier (eV) | reaction energy (eV) |
|---|---|---|
| C=C(C#CC)C(=O)P.F | 1.72 | 0.14 |
| CC#C[C@]1(C)P[C@]1(O)F | 2.25 | 0.02 |
| C=C(C#CC)C(F)=P.O | 2.56 | 0.57 |
| C=C=C=CC.OC(F)=P | 2.70 | 1.42 |
| C=C1/C(=C\C)OC1(F)P | 3.14 | -0.08 |

**ClCOBr.N/C(O)=C1\NO1**

| product | barrier (eV) | reaction energy (eV) |
|---|---|---|
| Br.N=C(O)C1(OCCl)NO1 | 0.52 | -2.67 |